Computed activation energies (electronic energies, gas phase; relative to separate molecules; closed-shell steps only; from a machine-learned potential)

CCC/C(Cl)=C\F
→ C=C.C=C(Cl)CF: barrier 2.61 ± 0.02 eV  (loss of ethylene)
→ CCC=C=CF.Cl: barrier 3.36 ± 0.02 eV  (loss of hydrogen chloride)

CN1CCCC=N1
→ C=C.C=C/N=N/C: barrier 2.72 ± 0.02 eV  (retro-[4+2] cycloaddition)
→ C=NCCCC=N: barrier 3.16 ± 0.02 eV
→ CN1CCC[C]N1: barrier 3.47 ± 0.02 eV  ([1,2] hydrogen shift)
→ C=CCC/N=N/C: barrier 3.70 ± 0.02 eV
→ [C-]#[N+]N(C)CCC: barrier 4.00 ± 0.02 eV

C=C(S)COC.F[C@H]1C[C@@H]1S
→ COC[C@@](C)(S)S[C@H]1C[C@@H]1F: barrier 1.76 ± 0.04 eV  (addition)
→ COC[C@](C)(S)S[C@H]1C[C@@H]1F: barrier 1.90 ± 0.09 eV  (addition)

C=C=C1C(=O)N1OC
→ C=C=C=NC(=O)OC: barrier 0.94 ± 0.03 eV
→ C=CC1=NC1=O.C=O: barrier 1.16 ± 0.03 eV  (loss of formaldehyde)
→ C=C=C1N=C1O.C=O: barrier 1.96 ± 0.02 eV  (loss of formaldehyde)

N#CC1=C=C(S)OCC1
→ N#CC1=CC(=S)OCC1: barrier 0.67 ± 0.03 eV  ([1,3] hydrogen shift)
→ C=C.N#CC#CC(=O)S: barrier 1.56 ± 0.03 eV  (retro-[4+2] cycloaddition)
→ N#CC(=C=C=S)CCO: barrier 1.70 ± 0.03 eV
→ C=C(C#N)C#CS.C=O: barrier 1.93 ± 0.03 eV  (retro-[4+2] cycloaddition)
→ N#CC(C#CS)CC=O: barrier 2.56 ± 0.03 eV

CCCOB(O)O
→ C=CC.OB(O)O: barrier 3.07 ± 0.02 eV  (loss of propene)
→ CCC=O.OBO: barrier 3.21 ± 0.02 eV
→ O.OB1CCCO1: barrier 3.22 ± 0.02 eV  (loss of water)
→ OCCCB(O)O: barrier 3.49 ± 0.02 eV
→ C/C=C\OB(O)O.[H][H]: barrier 4.92 ± 0.02 eV  (loss of hydrogen)

CC1CC(=O)OC(F)=C1CO
→ C/C=C(\CO)C(=O)F.C=C=O: barrier 2.23 ± 0.03 eV  (retro-[4+2] cycloaddition)
→ C[C@H](C=C=O)[C@H](CO)C(=O)F: barrier 2.77 ± 0.03 eV
→ C[C@H](C=C=O)[C@@H](CO)C(=O)F: barrier 2.80 ± 0.03 eV
→ C/C(CC=O)=C(\CO)C(=O)F: barrier 2.94 ± 0.03 eV
→ C=O.CC1C=C(F)OC(=O)C1: barrier 3.64 ± 0.04 eV  (loss of formaldehyde)
→ C[C@]12C[C@@]1(O)OC(F)=C2CO: barrier 3.85 ± 0.09 eV

CC1=NCCC(O)CO1
→ C=C1NCCC(O)CO1: barrier 2.81 ± 0.03 eV  ([1,3] hydrogen shift)
→ C=C=NCCC(O)CO: barrier 2.88 ± 0.03 eV
→ C=NC(C)OCC(=C)O: barrier 3.11 ± 0.03 eV
→ CC1=NCC=CCO1.O: barrier 3.12 ± 0.03 eV  (loss of water)
→ CC1=NCCC=CO1.O: barrier 3.27 ± 0.03 eV  (loss of water)
→ CC(=O)/N=C/CC(C)O: barrier 3.35 ± 0.03 eV
→ CC/N=C(/C)OCC=O: barrier 3.91 ± 0.03 eV